Calculated start, saddle point and product (gas phase, no zero-point energy; ±0.6 kcal/mol)

COCC(=O)C(=O)C1CC1 → C=CCC(=O)C(=O)COC

Start (Å)
O -0.4 1.8 0.4
C -0.4 0.6 0.1
C 0.7 -0.3 0.3
O 0.6 -1.5 0.0
C -1.6 0.0 -0.7
O -2.6 1.0 -0.9
C -3.7 0.4 -1.6
C 1.9 0.2 1.0
C 2.7 -0.7 1.9
C 3.3 -0.3 0.6
H -1.2 -0.4 -1.6
H -2.0 -0.8 -0.1
H -3.4 0.0 -2.6
H -4.4 1.2 -1.8
H -4.1 -0.4 -1.0
H 1.8 1.3 1.3
H 2.3 -1.7 2.0
H 3.1 -0.3 2.8
H 3.2 -1.1 -0.1
H 4.1 0.3 0.6

Saddle point (Å), 60.9 kcal/mol above the start
O -0.6 1.8 -0.1
C -0.7 0.6 -0.0
C 0.5 -0.3 0.5
O 0.3 -1.4 0.9
C -1.9 -0.2 -0.4
O -2.9 0.7 -0.9
C -4.0 -0.1 -1.4
C 1.8 0.4 0.5
C 2.9 -0.4 1.0
C 4.3 0.0 0.9
H -1.6 -0.9 -1.2
H -2.2 -0.8 0.4
H -3.7 -0.6 -2.3
H -4.7 0.7 -1.7
H -4.4 -0.7 -0.7
H 1.9 1.4 0.2
H 2.7 -1.4 1.2
H 2.6 0.2 1.9
H 4.6 1.0 0.6
H 5.1 -0.6 1.3

Product (Å), -1.6 kcal/mol from the start
O -0.5 1.8 0.1
C -0.6 0.6 0.0
C 0.6 -0.3 0.4
O 0.5 -1.5 0.3
C -1.8 -0.2 -0.5
O -2.8 0.7 -0.9
C -3.9 0.0 -1.3
C 1.8 0.4 1.0
C 3.0 -0.5 1.2
C 4.2 -0.2 0.7
H -1.5 -0.8 -1.3
H -2.1 -0.9 0.3
H -3.7 -0.6 -2.1
H -4.7 0.8 -1.6
H -4.3 -0.6 -0.5
H 2.0 1.3 0.3
H 2.8 -1.4 1.7
H 1.5 0.9 1.9
H 4.4 0.7 0.0
H 5.0 -0.9 0.8

Changing bonds at start, saddle and product (Å; atoms numbered as listed): C8-C10 1.52, 2.57, 2.49; C9-H18 1.08, 1.16, 2.15; C8-H18 2.22, 1.66, 1.10


COCC(C)OCCN → C=CCOC.NCCO

Start (Å)
C -2.3 2.1 -0.0
O -0.9 1.9 -0.2
C -0.3 1.3 1.0
C -0.4 -0.3 0.9
C -0.2 -0.8 2.3
O 0.6 -0.8 0.1
C 0.4 -0.5 -1.3
C 1.4 -1.4 -2.1
N 2.8 -1.1 -1.7
H -2.7 2.6 -0.9
H -2.5 2.7 0.9
H -2.8 1.1 0.1
H -0.8 1.6 1.9
H 0.7 1.6 1.0
H -1.4 -0.6 0.5
H -1.0 -0.6 3.0
H -0.1 -1.9 2.2
H 0.8 -0.5 2.7
H -0.6 -0.7 -1.6
H 0.7 0.5 -1.5
H 1.3 -1.2 -3.1
H 1.1 -2.4 -1.9
H 3.4 -1.7 -2.2
H 2.9 -1.2 -0.7

Saddle point (Å), 69.4 kcal/mol above the start
C -2.5 2.1 -0.1
O -1.1 1.8 -0.4
C -0.4 1.4 0.8
C -0.7 0.0 1.2
C 0.2 -0.6 2.1
O -0.2 -1.0 -0.2
C 0.4 -0.6 -1.5
C 1.5 -1.5 -1.8
N 2.6 -1.3 -0.8
H -2.9 2.5 -1.0
H -2.6 2.8 0.7
H -3.0 1.2 0.1
H -0.6 2.1 1.6
H 0.6 1.5 0.6
H -1.8 -0.3 1.2
H -0.2 -1.4 2.8
H 0.4 -1.2 0.9
H 1.0 -0.1 2.5
H -0.4 -0.7 -2.2
H 0.7 0.4 -1.4
H 1.9 -1.2 -2.8
H 1.2 -2.6 -1.9
H 3.4 -1.9 -1.1
H 2.3 -1.7 0.1

Product (Å), 11.2 kcal/mol from the start
C -2.4 1.3 0.7
O -1.2 1.0 0.3
C -0.2 1.1 1.3
C -0.2 -0.0 2.3
C 0.9 -0.8 2.6
O -0.9 -0.7 -2.0
C 0.3 -0.2 -2.6
C 1.5 -1.0 -2.3
N 1.7 -1.0 -0.8
H -3.1 1.3 -0.1
H -2.5 2.4 1.1
H -2.8 0.7 1.5
H -0.3 2.0 1.8
H 0.8 1.1 0.8
H -1.1 -0.2 2.8
H 0.9 -1.5 3.3
H -1.0 -0.2 -1.2
H 1.8 -0.6 2.1
H 0.1 -0.2 -3.7
H 0.5 0.9 -2.3
H 2.4 -0.6 -2.8
H 1.3 -2.0 -2.6
H 2.6 -1.5 -0.6
H 1.0 -1.4 -0.3

Bond lengths, start to saddle to product (Å; atoms in order): C4-O6 1.42, 1.90, 4.35; C5-H17 1.09, 1.40, 4.22; O6-H17 2.53, 1.25, 0.97


COC(=O)CC(=C=O)C(C)(C)C → COC1C=C(C(C)(C)C)C(=O)O1

Start (Å)
C 0.4 -0.1 0.4
C -0.5 -0.4 -0.7
C 1.5 -0.8 0.6
O 2.5 -1.4 0.9
C 0.1 1.0 1.4
C -1.3 0.8 2.0
C 0.2 2.4 0.7
C 1.1 1.0 2.5
C -0.0 -1.4 -1.7
O 1.0 -2.0 -1.7
O -0.9 -1.6 -2.7
C -0.6 -2.5 -3.7
H -0.7 0.6 -1.3
H -1.5 -0.7 -0.4
H -1.5 1.6 2.7
H -1.4 -0.1 2.5
H -2.0 0.9 1.2
H -0.5 2.4 -0.1
H 0.0 3.2 1.4
H 1.2 2.5 0.3
H 1.1 0.0 3.1
H 2.2 1.1 2.2
H 0.9 1.8 3.2
H 0.4 -2.2 -4.2
H -1.4 -2.6 -4.4
H -0.4 -3.5 -3.2

Saddle point (Å), 47.4 kcal/mol above the start
C 0.1 -0.1 0.3
C -0.9 -0.5 -0.6
C 1.3 -0.7 -0.1
O 2.5 -0.6 0.1
C 0.1 1.0 1.4
C -1.4 1.3 1.8
C 0.7 2.3 0.8
C 0.8 0.6 2.6
C -0.3 -1.4 -1.5
O 0.9 -1.5 -1.4
O -1.0 -2.2 -2.3
C -0.3 -2.7 -3.4
H -0.7 0.0 -1.8
H -2.0 -0.3 -0.5
H -1.4 2.0 2.5
H -1.9 0.4 2.1
H -2.0 1.6 0.9
H 0.1 2.6 -0.1
H 0.7 3.1 1.6
H 1.7 2.1 0.5
H 0.4 -0.3 3.0
H 1.9 0.3 2.4
H 0.8 1.3 3.4
H 0.1 -1.9 -4.0
H -1.0 -3.2 -4.0
H 0.5 -3.4 -3.1

Product (Å), -9.1 kcal/mol from the start
C 0.1 0.3 0.1
C -0.9 -0.1 -0.8
C 1.4 -0.3 -0.5
O 2.5 -0.2 -0.0
C 0.0 1.1 1.3
C -1.4 1.5 1.6
C 0.9 2.3 1.2
C 0.6 0.2 2.5
C -0.3 -1.0 -1.9
O 1.1 -1.0 -1.6
O -0.8 -2.2 -1.9
C -0.3 -3.1 -2.9
H -0.4 -0.5 -2.9
H -1.9 0.0 -0.7
H -1.5 2.1 2.5
H -2.1 0.6 1.7
H -1.8 2.1 0.8
H 0.5 3.0 0.4
H 0.8 2.9 2.1
H 1.9 2.1 1.0
H -0.0 -0.7 2.6
H 1.6 -0.1 2.3
H 0.5 0.8 3.4
H -0.5 -2.6 -3.9
H -0.9 -4.0 -2.8
H 0.7 -3.2 -2.8

Changing bonds at start, saddle and product (Å; atoms numbered as listed): C2-H13 1.09, 1.35, 2.18; C3-O10 2.57, 1.55, 1.36; C9-H13 2.10, 1.43, 1.10